Computed activation energies (electronic energies, gas phase; relative to separate molecules)

reactant: C=C(CO/C=C/B(O)O)C(C)(C)C
product: C=C(CC(C=O)B(O)O)C(C)(C)C
barrier: 38.6 ± 0.9 kcal/mol

reactant: C=C=C(N)OCBr
product: Br.C=C=C=N.C=O
barrier: 36.0 ± 0.5 kcal/mol

reactant: C=C=C(N)OCBr
product: C=C[C-](N)/[O+]=C/Br
barrier: 36.1 ± 0.5 kcal/mol

reactant: C=C=C(N)OCBr
product: C=C1COC1(N)Br
barrier: 41.3 ± 0.6 kcal/mol

reactant: C=C=C(N)OCBr
product: CC#CN.O=CBr
barrier: 44.6 ± 0.5 kcal/mol

reactant: C=C=C(N)OCBr
product: C=C=C=N.OCBr
barrier: 57.3 ± 0.5 kcal/mol

reactant: C=C(CC)CO/C=C/OC
product: C=C(CC)CC(C=O)OC
barrier: 31.7 ± 0.4 kcal/mol

reactant: C=C(CC)CO/C=C/OC
product: C=C(CC)[C@@H]1OC[C@H]1OC
barrier: 75.7 ± 2.0 kcal/mol

reactant: CCSCCC(O)O
product: CCSCCC=O.O
barrier: 48.5 ± 0.6 kcal/mol

reactant: CCSCCC(O)O
product: CCSC/C=C\O.O
barrier: 74.4 ± 0.6 kcal/mol

reactant: CCSCCC(O)O
product: C=CC(O)O.CCS
barrier: 79.1 ± 0.6 kcal/mol

reactant: CCSCCC(O)O
product: C=C.OC(O)CCS
barrier: 81.4 ± 0.6 kcal/mol

reactant: CCSCCC(O)O
product: CCSCC.O=CO
barrier: 84.5 ± 0.6 kcal/mol

reactant: CC(C=O)C=O.CC1=C(F)NC1
product: C=C1CN[C@@]1(F)[C@H](O)[C@@H](C)C=O
barrier: 36.4 ± 0.8 kcal/mol

reactant: CC(C=O)C=O.CC1=C(F)NC1
product: CC1=C(C(C)C=O)N(C=O)C1.F
barrier: 61.3 ± 0.8 kcal/mol

reactant: C#C/C(C(C)=O)=C(\C)Cl
product: C=C=C(C(=C)Cl)C(C)=O
barrier: 53.9 ± 0.6 kcal/mol

reactant: C#C/C(C(C)=O)=C(\C)Cl
product: C[C@@]1(Cl)C2=C=CO[C@]21C
barrier: 69.3 ± 0.7 kcal/mol

reactant: C#C/C(C(C)=O)=C(\C)Cl
product: C#C[C@@]1(C(C)=O)C[C@H]1Cl
barrier: 70.5 ± 2.1 kcal/mol